Ring opening, calculated (electronic energies, gas phase; from a machine-learned potential)

reaction energy, barrier in kcal/mol
- ClC1C=C[C]O1 → O=C=C/C=C/Cl: -40.7 ± 0.4, 11.5 ± 0.4
- CC1=C(F)CC12CC2 → C=C(F)C(C)=C1CC1: -1.0 ± 0.6, 42.9 ± 0.6
- CC1([SiH2]N)C=C(Cl)P1 → C/C(=C/C(=P)Cl)[SiH2]N: 3.7 ± 0.6, 21.4 ± 0.6
- FC1SCN1CCCl → F/C=[N+](\C[S-])CCCl: 25.9 ± 0.6, 39.9 ± 0.6
- ClCN1C=CS1 → S=C/C=N/CCl: -14.5 ± 0.4, 23.2 ± 2.0
- CC[C@]1(OC)[C@@H]2[C@@H](O)N21 → CCC1(OC)C=[N+]1[CH-]O: 29.9 ± 0.6, 46.1 ± 0.6
- CCC1=CSC1(N)Cl → CC/C(C=S)=C(/N)Cl: -14.9 ± 0.6, 18.3 ± 0.6
- CC1=NCC1O → C=N/C(C)=C\O: -9.4 ± 0.4, 45.3 ± 0.4
- CC1=CC=C=CN1 → C#C/C=C\C(C)=N: 0.2 ± 0.5, 25.6 ± 0.6
- CC1NSN(N)C=C1Br → CC(N[S-])/C(Br)=C\N=[NH2+]: 20.8 ± 2.1, 25.9 ± 2.1
- C[C@]12C=C[C@H]1OC2 → CC1=CC=COC1: -36.8 ± 0.3, 36.5 ± 2.0
- CN1OC=CN=C1O → C/N=C(O)/N=C\C=O: -27.5 ± 0.6, 18.6 ± 0.6
- CC1=C(C#CF)NC1 → C=C(C)C(=N)C#CF: -18.9 ± 0.6, 30.7 ± 0.6
- B[C@]1([C@@H](C)F)CO1 → [BH2-]=C([O+]=C)C(C)F: 23.8 ± 0.5, 43.8 ± 0.5
- CSC1=C(C)CC1C → C=C(C)/C(=C\C)SC: -3.8 ± 0.6, 38.9 ± 0.6